Loss of ketene, calculated reaction energy and barrier (gas phase, electronic energies; products apart; closed-shell steps only; from a machine-learned potential)

reaction energy, barrier in kcal/mol
- C/C=C(\C)N(C(C)=O)C(O)=S → C/C=C(C)/N=C(\O)S.C=C=O: 39.1 ± 0.8, 46.5 ± 0.8
- CC(=O)OC(=O)Cl → C=C=O.O=C(O)Cl: 25.4 ± 0.5, 35.5 ± 0.5
- C=C(P)OC(C)=O → C=C=O.CC(=O)P: 23.3 ± 0.5, 61.8 ± 0.5
- C=C=CNSC(C)=O → C=C/C=[NH+]\[S-].C=C=O: 16.7 ± 0.6, 44.6 ± 0.7
- CCCC(=S)NC(C)=O → C=C=O.CCCC(=N)S: 42.9 ± 0.6, 65.4 ± 0.6
- C=C(O)O/C(CC)=C(\C)OC → C=C=O.CCC(=O)C(C)OC: 0.2 ± 0.4, 36.0 ± 0.4
- CCCC(=S)NC(C)=O → C=C=O.CCCC(N)=S: 32.1 ± 0.6, 78.4 ± 0.6
- BC(=C)C(C)(S)OC=C → B/C(C)=C(\C)S.C=C=O: 0.1 ± 0.6, 44.9 ± 0.7
- CC(=O)[C@@H]1SC[C@](C)(F)[C@H]1C → C=C=O.C[C@H]1CSC[C@]1(C)F: 28.6 ± 0.8, 91.1 ± 0.8
- CC(=O)OCOC=O → C=C=O.O=COCO: 34.6 ± 0.3, 75.8 ± 0.3